Computed reactions and barriers (gas phase, no zero-point energy; relative to separate molecules; products apart, ions in contact)

reactant: C[C:1](=[NH:2])[O:3]/C=[N:4]/O
product: C[C:1]#[N:2].O[NH:4]C=[O:3]
bonds: broken C1-O3, N2-H5; formed N4-H5
barrier: 25.7 ± 0.5 kcal/mol
reaction energy: -1.8 ± 0.5 kcal/mol

reactant: N=[C:2]([CH3:1])[O:3]/C=[N:4]/O
product: N=[C:2]=[CH2:1].O[NH:4]C=[O:3]
bonds: broken C1-H5, C2-O3; formed N4-H5
barrier: 51.7 ± 0.5 kcal/mol
reaction energy: 26.1 ± 0.5 kcal/mol

reactant: CC(=N)O/[CH:1]=[N:2]/[OH:3]
product: CC(=N)O[C:1]#[N:2].[OH2:3]
bonds: broken C1-H4, N2-O3; formed O3-H4
barrier: 64.5 ± 0.5 kcal/mol
reaction energy: -19.9 ± 0.5 kcal/mol


reactant: C/[N+](=[CH:1]/[P:3](C)C)[O-:2]
product: CN([CH:1])[O:2][P:3](C)C
bonds: broken C1-P3; formed O2-P3
barrier: 37.7 ± 0.5 kcal/mol
reaction energy: 25.9 ± 0.5 kcal/mol

reactant: CP(C)/C=[N+](/[CH3:1])[O-:2]
product: CP(C)/C=[N+](/[CH2-:1])[OH:2]
bonds: broken C1-H3; formed O2-H3
barrier: 56.2 ± 0.5 kcal/mol
reaction energy: 30.6 ± 0.5 kcal/mol

reactant: C/[N+](=C/[P:2](C)[CH3:3])[O-:1]
product: CN(/C=[P:2]/C)[O:1][CH3:3]
bonds: broken P2-C3; formed O1-C3
barrier: 62.5 ± 0.5 kcal/mol
reaction energy: 18.4 ± 0.6 kcal/mol


reactant: C=CCN1CS[N:1]([OH:2])C1
product: C=CCN1C[S+]=[N:1]C1.[OH-:2]
bonds: broken N1-O2
barrier: 46.8 ± 2.1 kcal/mol
reaction energy: 45.6 ± 2.1 kcal/mol

reactant: C=CCN1C[S:1][N:2]([OH:3])C1
product: C=CCN(C[SH:1])C[N:2]=[O:3]
bonds: broken S1-N2, O3-H4; formed S1-H4
barrier: 56.2 ± 0.6 kcal/mol
reaction energy: 15.2 ± 0.6 kcal/mol

reactant: C1SN([OH:3])CN1C[CH:2]=[CH2:1]
product: C1SN2CN1C[CH2:2][CH2:1][O:3]2
bonds: broken O3-H4; formed C1-O3, C2-H4
barrier: 68.3 ± 0.6 kcal/mol
reaction energy: -7.2 ± 0.6 kcal/mol

reactant: C=CCN1CS[N:1]([OH:2])[CH2:3]1
product: C=CCN1CS[NH:1][CH:3]1[OH:2]
bonds: broken N1-O2, C3-H4; formed N1-H4, O2-C3
barrier: 73.6 ± 0.6 kcal/mol
reaction energy: -34.7 ± 0.6 kcal/mol


reactant: C1=NOC[NH:1]1.ClC1N=[C:3]1[F:2]
product: ClC1N=[C:3]1[N:1]1C=NOC1.[FH:2]
bonds: broken N1-H4, F2-C3; formed N1-C3, H4-F2
barrier: 29.5 ± 0.7 kcal/mol
reaction energy: -18.9 ± 0.7 kcal/mol

reactant: C1=[N:1]OC[NH:2]1.F[C:3]1=[N:4]C1Cl
product: F[C@:3]1([N:1]2C=[N:2]CO2)[C@H](Cl)[NH:4]1
bonds: broken N2-H5; formed N1-C3, H5-N4
barrier: 30.3 ± 0.7 kcal/mol
reaction energy: -27.5 ± 0.7 kcal/mol

reactant: C1=[N:1]OC[NH:2]1.F[C:3]1=[N:4]C1Cl
product: F[C@@:3]1([N:1]2C=[N:2]CO2)[C@H](Cl)[NH:4]1
bonds: broken N2-H5; formed N1-C3, H5-N4
barrier: 32.9 ± 0.8 kcal/mol
reaction energy: -27.8 ± 0.7 kcal/mol

reactant: C1N[CH:1]=[N:2]O1.FC1=[N:3][CH:4]1Cl
product: FC1=[C:4](Cl)[N:3]1[CH:1]1NCO[NH:2]1
bonds: broken C4-H5; formed C1-N3, N2-H5
barrier: 45.7 ± 0.7 kcal/mol
reaction energy: 34.8 ± 0.7 kcal/mol

reactant: C1=NOC[NH:1]1.F[C:2]1=N[CH:3]1Cl
product: F/[C:2](=N\[CH2:3]Cl)[N:1]1C=NOC1
bonds: broken N1-H4, C2-C3; formed N1-C2, H4-C3
barrier: 61.2 ± 0.7 kcal/mol
reaction energy: -54.4 ± 0.7 kcal/mol